Partners for Cl[SiH2]C1CCC1: lowest computed barriers found (electronic energies, gas phase; reactants and products apart; closed-shell steps only)

- ozone → OOO[SiH](Cl)C1CCC1 (barrier 15.3 ± 2.1 kcal/mol, reaction energy -80.3 ± 0.6 kcal/mol)
- vinyl alcohol → C1CCC1.C=CO[SiH2]Cl (barrier 44.2 ± 0.7 kcal/mol, reaction energy -22.3 ± 0.6 kcal/mol)
- water → Cl.O[SiH2]C1CCC1 (barrier 21.4 ± 0.5 kcal/mol, reaction energy 3.3 ± 0.5 kcal/mol)
- hydroxyborane → [BH3-][OH+][SiH](Cl)C1CCC1 (barrier 11.9 ± 0.6 kcal/mol, reaction energy -4.8 ± 0.6 kcal/mol)
- pyridine → Cl[Si@@H](C1CCC1)[C@@H]1C=CCN=C1 (barrier 43.0 ± 0.8 kcal/mol, reaction energy -1.0 ± 0.8 kcal/mol)
- trimethylphosphine → C.CP(C)[SiH](Cl)C1CCC1 (barrier 80.6 ± 0.7 kcal/mol, reaction energy -11.7 ± 0.7 kcal/mol)
- hydrogen bromide → Cl[SiH](Br)C1CCC1.[H][H] (barrier 34.7 ± 0.5 kcal/mol, reaction energy -20.5 ± 0.5 kcal/mol)
- methylborane → CBCl.[SiH3]C1CCC1 (barrier 12.6 ± 0.6 kcal/mol, reaction energy -0.1 ± 0.6 kcal/mol)
- methyl vinyl ether → COCC[SiH](Cl)C1CCC1 (barrier 40.9 ± 0.7 kcal/mol, reaction energy -29.3 ± 0.7 kcal/mol)
- pyrrole → Cl[Si@@H](C1CCC1)[C@@H]1C=CCN1 (barrier 38.3 ± 0.8 kcal/mol, reaction energy -2.5 ± 0.8 kcal/mol)